[1,2] hydrogen shift, calculated (gas phase, no zero-point energy; closed-shell steps only; from a machine-learned potential)

(barrier, reaction energy; kcal/mol)
CCCc1ccn[pH]c1=O | CCCc1cc[nH+]pc1[O-] | 40 ± 1 | -8 ± 1
S/N=C1\CC=NOC1 | [S-]/[NH+]=C1\CC=NOC1 | 49 ± 1 | +5 ± 1
C=C/C(=N\O)C(C)OC | C=C/C(=[NH+]\[O-])C(C)OC | 56 ± 1 | +8 ± 1
CCC([SiH3])(NC)/C(C)=N/O | CCC([SiH3])(NC)/C(C)=[NH+]/[O-] | 57 ± 1 | +11 ± 1
CC1=CNC=CC1Cl | CC1C=[NH+][CH-]C=C1Cl | 90 ± 2 | +29 ± 1
CC(=S)c1cocc1Br | CC(=S)c1[c-][oH+]cc1Br | 96 ± 1 | +85 ± 1